Isomers by computed energy, kcal/mol (gas phase, no zero-point energy; best shapes found; machine-learned potential)

isomer,energy
C/C=C1\NB[C@H](C=O)[C@H]1C,0.0
BNC(=C\C)/C(C)=C/C=O,24.1 ± 0.7
BN/C(=C(\C)C#C)C(C)O,48.7 ± 0.7
BN/C(=C\C)C(C)=C=CO,48.8 ± 0.7

---

isomer,energy
CC1CNN(C)C(=S)C1=S,0.0
C=NSC(=C=S)C(C)CN,15.0 ± 0.7
C/N=N/CC(C)C(=S)C=S,19.9 ± 0.7
C=NNCC(C)C(=S)C=S,23.1 ± 0.7
CC1CNN(C)SC1=C=S,23.5 ± 0.7
C/N=N/CC(C)C(S)=C=S,24.8 ± 0.7
C[N+]#S1=C([C][S-])C(C)CN1,36.7 ± 0.7
C=CCNN(C)SC#CS,58.7 ± 0.7

---

isomer,energy
C[C@@H]1CC[Si@@]23C[C@@H]2[C@H]3C1=O,0.0
C=C[C@H]1C(=O)[C@H](C)[C@@H]2C[Si@H]12,2.6 ± 0.7
C=CC1=C(O)[C@H](C)[C@@H]2C[Si@H]12,5.8 ± 0.7
C[C@@H]1[C@@H]2C[Si@@H]2C2=CCO[C@H]21,8.9 ± 0.7

---

isomer,energy
CCC(S)(CO)CS,0.0
CC(S)(CS)CCO,0.6 ± 0.6
CCC(S)(S)CCO,3.0 ± 0.6

---

isomer,energy
COC1(C)OCCN=C1Cl,0.0
CO/C(C)=C(\Cl)NCC=O,14.6 ± 0.7
C=C(OC)/C(Cl)=N\CCO,16.9 ± 0.7

---

isomer,energy
N#Cc1ccc[nH]1,0.0
N#CC1=NCC=C1,18.4 ± 0.5
N#CC1=NC=CC1,19.4 ± 0.5
C=C1CN=C1C#N,48.8 ± 0.5
[C-]#[N+]C1(C#N)CC1,51.5 ± 0.5
N#C[C@]12C[C@H]1C=N2,65.5 ± 0.5
N#CC12C=CN1C2,73.6 ± 0.5

---

isomer,energy
C=C1C=C(C)C(=C)C1,0.0
C=C=C(C)C=C1CC1,53.6 ± 0.3
CC1=C(C)C1C1=CC1,82.3 ± 0.3

---

isomer,energy
CC1C(=N)CNC1(C)C,0.0
CC1C(N)=CNC1(C)C,3.4 ± 0.6
C=C(C)C(C)/C(N)=C\N,16.9 ± 0.7

---

isomer,energy
C=C(C)C1=C(C)C(C)S1,0.0
C=C1C(=C(C)C)SC1C,0.6 ± 0.6
C=C(C)C(=S)/C(C)=C/C,1.2 ± 0.6
C=C(C)C(=S)C(=C)CC,3.1 ± 0.6

---

isomer,energy
CP/C(=N\NCN)N(O)C=S,0.0
CPC(CN)(N=N)N(O)C=S,8.5 ± 0.8
CP1/C(=N\NCN)[NH+](O)C1[S-],22.1 ± 0.8